Calculated reactions, lowest barriers found (gas phase, electronic energies; products apart; machine-learned potential)

reaction, reaction energy, barrier (kcal/mol)
CCN1OCC1(N)F -> CCN1OCC1=N.F | 10.9 ± 0.6 | 33.9 ± 0.6
CCN1OCC1(N)F -> C=O.CC/N=C(/N)F | -30.7 ± 0.6 | 38.0 ± 2.1
CCN1OCC1(N)F -> CCNOCC(=N)F | -5.6 ± 0.6 | 50.6 ± 0.6
CCN1OCC1(N)F -> CC[N-]OCC(=[NH2+])F | 47.5 ± 2.1 | 52.6 ± 2.1